Isomers, calculated energies in kcal/mol (gas phase, electronic energies; best shapes found; machine-learned potential)

| isomer | energy |
|---|---|
| O=N[C@@]1(Cl)C[C@H](Cl)CC1(F)F | 0.0 |
| O=N[C@@]1(Cl)CC[C@H](Cl)C1(F)F | 2.2 ± 0.8 |
| O=N[C@]1(F)CC[C@H](Cl)[C@]1(F)Cl | 6.2 ± 0.8 |
| O=N[C@@]1(Cl)CC[C@@H](F)[C@]1(F)Cl | 8.0 ± 0.8 |

| isomer | energy |
|---|---|
| CC(=O)SCc1ccco1 | 0.0 |
| CC(=S)OCc1ccco1 | 13.8 ± 0.7 |
| C=C1OC=CC1SC(C)=O | 16.7 ± 0.7 |
| C=C(S)OCc1ccco1 | 30.8 ± 0.7 |
| CC(=S)OC=C=C/C=C\O | 51.8 ± 0.7 |

| isomer | energy |
|---|---|
| CC(=S)C(=C=S)C(C)N | 0.0 |
| CC1=C(C(=S)S)C(N)C1 | 3.0 ± 0.6 |
| C[C@@]12C[C@H](N)[C@]1(C=S)S2 | 6.6 ± 0.6 |
| CC(=S)CC(N)C=C=S | 10.2 ± 0.6 |
| C[C@@]1(S)C[C@H](N)C1=C=S | 15.8 ± 0.6 |
| CC(=S)CC(N)C#CS | 23.9 ± 0.6 |
| C=C(S)CC(N)C#CS | 28.8 ± 0.6 |

| isomer | energy |
|---|---|
| NCC/C=C1/SC=C/C1=[NH+]\[S-] | 0.0 |
| NCCCc1sccc1N=S | 1.8 ± 2.1 |
| NCC/C=C1/SC=C/C1=N/S | 8.3 ± 2.1 |
| NC[C@@H]1C[C@]12SC=C/C2=N/S | 12.7 ± 2.1 |